Retro-[4+2] cycloaddition: 12 computed examples (gas phase, electronic energies; products apart; closed-shell steps only; ±0.7 kcal/mol)

(reaction energy, barrier; kcal/mol)
N#CC(=O)C1=C=COC(=S)C1>>C#CC(=C)C(=O)C#N.O=C=S  -31.6  27.6
C/N=C1/O[C@H]2C=C(N)[C@@H]1CC2>>CN=C=O.NC1=CCCC=C1  5.4  30.9
CC1=CNCOC1C#N>>C/C(C=N)=C\C#N.C=O  19.7  37.6
COC1=C(F)NCOC1>>C=C(OC)C(=N)F.C=O  13.4  38.1
CC1=NC2CC2=CS1>>CC#N.S=CC1=CC1  28.7  43.8
NCOC1=CC(O)CC(=O)S1>>C=C=O.NCOC(=S)/C=C\O  31.7  48.7
NCOC1=CC(O)CC(=O)S1>>C=C=O.NCOC(=S)/C=C/O  27.7  56.0
FC1=NC(Cl)CSC1>>C=C(F)/N=C/Cl.C=S  48.8  58.3
FC1=NC(Cl)CSC1>>C=C(F)/N=C\Cl.C=S  51.1  59.6
O=C1C(S)=NOCC1OCl>>C=COCl.O=C=C(S)N=O  43.3  65.3
CC1=CCC(N=O)=C(C)S1>>C#CC.C=C(N=O)C(C)=S  66.1  76.9
CC1=CNC=CC1Cl>>C#CC.N=C/C=C\Cl  61.5  95.8